Computed reactions and their energies (gas phase, electronic energies; products apart; machine-learned potential, ±0.03 eV)

**C=C(C)SC(=C)OC**
* C#CC.COC(C)=S, energy change +0.81 eV
* C=C=C.COC(C)=S, energy change +0.87 eV
* C#COC.CC(C)=S, energy change +1.86 eV
**CB(C)OCC(N)C=N**
* CB1N[C@H](C)[C@@H](N)CO1, energy change -1.80 eV
* CB(C)OCC([NH3+])[C-]=N, energy change +2.67 eV
* CB(C)O/C=C/C=N.N, energy change +0.48 eV
* CB(C)OC(N)CC=N, energy change -0.19 eV
* CB(C)OCCC(=N)N, energy change -0.65 eV